Computed barriers and reaction energies (gas phase, electronic energies; relative to the pair in contact; products in contact; ±4 kJ/mol)

C=C[O-:3].O=C(OCC(F)F)[O:1][CH3:2] → C=C[O:3][CH3:2].O=C(OCC(F)F)[O-:1] (substitution at carbon): broken O1–C2; formed C2–O3; barrier 44 kJ/mol; reaction energy -108 kJ/mol

O=C(OCC(F)F)O[CH3:1].[O-]C=[CH2:2] → O=C(OCC(F)F)O[CH2-:1].O=C[CH3:2] (hydrogen transfer between molecules): broken C1–H3; formed H3–C2; barrier 137 kJ/mol; reaction energy 116 kJ/mol

C=C[O-:3].COC(=O)[O:2][CH2:1]C(F)F → C=C[O:3][CH2:1]C(F)F.COC([O-])=[O:2] (substitution at carbon): broken C1–O2; formed C1–O3; barrier 207 kJ/mol; reaction energy -108 kJ/mol